Easiest reactions found, calculated (electronic energies, gas phase; relative to separate molecules; products apart, ions in contact; closed-shell steps only)

**C1CC2COC(=N2)O1**

| product | barrier (kcal/mol) | reaction energy (kcal/mol) | kind |
|---|---|---|---|
| C=C.O=C1N=CCO1 | 14.4 ± 0.6 | -40.4 ± 0.6 | retro-[4+2] cycloaddition |
| O=C1OCCC2CN12 | 28.8 ± 0.6 | -49.2 ± 0.6 | [1,3] shift of a group |

---

**ClCN1C=CNC=C1**

| product | barrier (kcal/mol) | reaction energy (kcal/mol) | kind |
|---|---|---|---|
| C=N/C=C\N/C=C\Cl | 47.3 ± 0.6 | 9.0 ± 0.6 |  |
| ClC[NH+]1C=C[N-]C=C1 | 60.5 ± 0.6 | 34.1 ± 0.6 | hydrogen shift |
| ClCN1[C]CNC=C1 | 61.9 ± 0.6 | 34.5 ± 0.6 | [1,2] hydrogen shift |
| ClC[N+]1=CCN=C[CH-]1 | 75.6 ± 2.1 | 19.8 ± 0.6 | [1,2] hydrogen shift |
| C#C.N=C/C=N/CCl | 80.1 ± 0.6 | 50.1 ± 0.6 | retro-[4+2] cycloaddition |
| Cl[CH-][NH+]1C=CNC=C1 | 84.6 ± 0.6 | 59.8 ± 0.7 | [1,2] hydrogen shift |

---

**O=C(F)[C@]12O[C@H]1O2**

| product | barrier (kcal/mol) | reaction energy (kcal/mol) | kind |
|---|---|---|---|
| O=CC(=O)C(=O)F | 0.6 ± 0.5 | -74.4 ± 0.5 |  |

---

**C=C(/C=C/C)C(N)O**

| product | barrier (kcal/mol) | reaction energy (kcal/mol) | kind |
|---|---|---|---|
| C=C(C=O)/C=C/C.N | 44.9 ± 0.6 | 7.5 ± 0.6 | loss of ammonia |
| C=C(C=N)/C=C/C.O | 56.1 ± 0.6 | 10.6 ± 0.6 | loss of water |

---

**C#C/C(O)=C\C.C=C(Cl)C(C)=O**

| product | barrier (kcal/mol) | reaction energy (kcal/mol) | kind |
|---|---|---|---|
| C#C[C@@]1(O)OC(C)=C(Cl)C[C@H]1C | 17.8 ± 0.8 | -29.0 ± 0.8 | [4+2] cycloaddition |
| CC(=O)[C@@]1(Cl)CC=C=C(O)[C@H]1C | 19.9 ± 0.8 | -20.1 ± 0.8 | [4+2] cycloaddition |
| C#C/C(=C\C)OC/C(Cl)=C(/C)O | 25.3 ± 0.8 | -4.3 ± 0.8 | addition |
| C#C[C@@]1(O)CC(Cl)=C(C)O[C@H]1C | 26.2 ± 0.8 | -25.6 ± 0.8 | [4+2] cycloaddition |
| CC(=O)[C@@]1(Cl)C=C=C(O)[C@@H](C)C1 | 27.2 ± 0.8 | -21.1 ± 0.8 | [4+2] cycloaddition |
| C=C(Cl)[C@@]1(C)C=C=C(O)[C@@H](C)O1 | 33.4 ± 0.8 | 0.8 ± 0.8 | [4+2] cycloaddition |
| C#C[C@@](O)(C=C)[C@](C)(O)C(=C)Cl | 36.5 ± 0.8 | -2.7 ± 0.8 | addition |

---

**FC1N=CCN1.O=C=C[SiH3]**

| product | barrier (kcal/mol) | reaction energy (kcal/mol) | kind |
|---|---|---|---|
| O/C(=C\[SiH3])N1CC=NC1F | 28.8 ± 0.7 | -13.8 ± 0.7 | addition |
| O/C(=C/[SiH3])N1C=CNC1F | 43.3 ± 0.8 | -10.2 ± 0.7 | addition |
| O=C[C@@H]([SiH3])N1C=CN[C@H]1F | 53.6 ± 2.2 | -5.7 ± 0.7 | addition |
| O=C(C[SiH3])C1CNC(F)=N1 | 55.2 ± 0.7 | -27.4 ± 0.7 | addition |

---

**NC1(SSCF)CC1**

| product | barrier (kcal/mol) | reaction energy (kcal/mol) | kind |
|---|---|---|---|
| FCS.N=C1CCS1 | 38.9 ± 0.7 | 10.9 ± 0.6 |  |
| FCSS.N=C1CC1 | 57.8 ± 0.6 | 36.8 ± 0.6 |  |
| [NH3+]C1(SSCF)[CH-]C1 | 72.0 ± 0.6 | 67.0 ± 0.6 | [1,3] hydrogen shift |
| CCC(=N)SSCF | 92.0 ± 0.6 | -14.3 ± 0.6 |  |

---

**CS[C@@H](C)[C@H](SN)SP**

| product | barrier (kcal/mol) | reaction energy (kcal/mol) | kind |
|---|---|---|---|
| CSC(C)CSN.P=S | 54.8 ± 2.1 | 16.6 ± 0.6 |  |

---

**C=C[C@@](C)(ON)[C@@H](C)N**

| product | barrier (kcal/mol) | reaction energy (kcal/mol) | kind |
|---|---|---|---|
| C/C=C(\C)C(C)N.N=O | 41.7 ± 0.7 | 23.8 ± 2.1 |  |
| C/C=C(/C)ON.CC=N | 54.1 ± 0.6 | 15.8 ± 0.6 |  |

---

**COC#CC(C)(F)CN**

| product | barrier (kcal/mol) | reaction energy (kcal/mol) | kind |
|---|---|---|---|
| C=N.COC=C=C(C)F | 49.0 ± 0.6 | 20.9 ± 0.7 |  |
| COC#C/C(C)=C\N.F | 57.9 ± 0.7 | 6.0 ± 0.6 | loss of hydrogen fluoride |
| C#COC.C=C(F)CN | 104.8 ± 0.7 | 28.6 ± 0.6 |  |

---

**C=C(C)[C@@H](C)C[C@@H](C)CC**

| product | barrier (kcal/mol) | reaction energy (kcal/mol) | kind |
|---|---|---|---|
| C=C(C)CC.CC=C(C)C | 57.0 ± 0.4 | 19.8 ± 0.4 |  |

---

**CN1CC(C)(C(C)(N)Br)C1**

| product | barrier (kcal/mol) | reaction energy (kcal/mol) | kind |
|---|---|---|---|
| CC(=[NH2+])C1(C)CN(C)C1.[Br-] | 15.6 ± 0.7 | 6.6 ± 0.8 | dissociation |
| Br.C=C(N)C1(C)CN(C)C1 | 24.1 ± 0.7 | 23.7 ± 0.7 | loss of hydrogen bromide |
| C=C(C)C(C)(N)Br.C=NC | 61.8 ± 2.1 | 15.4 ± 0.7 | retro-[2+2] cycloaddition |